Calculated relative energies of isomers, eV (gas phase, no zero-point energy; best shapes found)

C=C([O-])CF  0.00
C/C([O-])=C/F  0.19 ± 0.02
C=C(F)C[O-]  0.92 ± 0.02
C=C(O)[CH-]F  1.52 ± 0.02
[CH-]=C(O)CF  1.84 ± 0.02

CC/C=C(/[O-])Cc1ccc(C#N)cc1  0.00
CC[CH-]/C(O)=C/c1ccc(C#N)cc1  0.14 ± 0.04
[CH2-]/C(=C\CC)Oc1ccc(C#N)cc1  1.38 ± 0.04
CC/[C-]=C(/O)Cc1ccc(C#N)cc1  1.70 ± 0.04